Lowest calculated barriers found (gas phase, no zero-point energy; reactants and products apart; closed-shell steps only; from a machine-learned potential)

# CC(C)(C)CCBr
- Br.C=CC(C)(C)C: barrier 56.4 ± 0.6 kcal/mol; energy change 20.9 ± 0.6 kcal/mol
- Br.C=C.C=C(C)C: barrier 73.2 ± 0.6 kcal/mol; energy change 45.7 ± 0.6 kcal/mol
- Br.CC1(C)CCC1: barrier 81.0 ± 0.5 kcal/mol; energy change 24.6 ± 0.5 kcal/mol
# C=CC(=C)C=N.NN(Cl)C(=O)O
- C=C(C=N)C(C)OC(=O)N(N)Cl: barrier 30.2 ± 0.8 kcal/mol; energy change -13.7 ± 0.8 kcal/mol
- C=CC(C)(C=N)OC(=O)N(N)Cl: barrier 30.8 ± 0.8 kcal/mol; energy change -10.8 ± 0.8 kcal/mol
- C=CC(C=N)COC(=O)N(N)Cl: barrier 37.1 ± 0.8 kcal/mol; energy change -8.5 ± 0.8 kcal/mol
- N=CC1=CCC(O)(N(N)Cl)OC1: barrier 41.0 ± 0.8 kcal/mol; energy change -10.3 ± 0.8 kcal/mol
- C=C(C=N)C(C)NN(Cl)C(=O)O: barrier 58.4 ± 0.8 kcal/mol; energy change -18.5 ± 0.8 kcal/mol
# C#CCO[C@@H](C)[C@H](C)CO
- C=C=C.CC(=O)C(C)CO: barrier 43.4 ± 0.4 kcal/mol; energy change -5.1 ± 0.4 kcal/mol
- C#CC=O.CCC(C)CO: barrier 91.0 ± 2.0 kcal/mol; energy change 9.2 ± 0.4 kcal/mol
- C#CCOC(C)CC.C=O: barrier 92.9 ± 0.4 kcal/mol; energy change 19.9 ± 0.4 kcal/mol
# C=CC1(CC)CC1
- CCC1=CCCC1: barrier 50.9 ± 2.0 kcal/mol; energy change -24.6 ± 0.3 kcal/mol
- C=CC(C=C)CC: barrier 62.0 ± 0.3 kcal/mol; energy change -3.6 ± 0.3 kcal/mol
- C=C=C(CC)CC: barrier 62.9 ± 2.0 kcal/mol; energy change 3.0 ± 0.3 kcal/mol
- C=C/C(=C\C)CC: barrier 66.0 ± 2.0 kcal/mol; energy change -9.5 ± 0.3 kcal/mol